Calculated reactions, lowest barriers found (gas phase, no zero-point energy; products apart)

{"reactant": "OCC(=C=S)C(Br)CO", "reactions_kj_mol": [{"product": "OCC1=C(S)OCC1Br", "barrier": 127, "reaction_energy": -58, "error": 3}, {"product": "C=O.OCC(Br)C#CS", "barrier": 190, "reaction_energy": 152, "error": 3, "type": "loss of formaldehyde"}, {"product": "OC/C(C=S)=C/C(O)Br", "barrier": 191, "reaction_energy": -16, "error": 9}, {"product": "OC[C@@H]1C(=S)OC[C@@H]1Br", "barrier": 239, "reaction_energy": -96, "error": 3}, {"product": "OCC(Br)C1=C(S)OC1", "barrier": 248, "reaction_energy": 46, "error": 3}]}

* * *

{"reactant": "BCOC(=C)/N=C/C", "reactions_kj_mol": [{"product": "BCOC1=NC(C)C1", "barrier": 156, "reaction_energy": -9, "error": 2, "type": "ring closure (ring of 4)"}, {"product": "BCO/C(C)=N/C=C", "barrier": 271, "reaction_energy": -30, "error": 2, "type": "[1,5] hydrogen shift"}, {"product": "BCOC(=C)NC=C", "barrier": 301, "reaction_energy": 17, "error": 2, "type": "[1,3] hydrogen shift"}]}

* * *

{"reactant": "CC[C@@H]1C(C)=C(F)[C@H]1S", "reactions_kj_mol": [{"product": "CC/C=C(C)/C(F)=C/S", "barrier": 130, "reaction_energy": -33, "error": 3, "type": "ring opening"}, {"product": "CC[C@@H]1[C@H](C)[C@@]2(F)S[C@@H]12", "barrier": 244, "reaction_energy": 12, "error": 3}, {"product": "C=C1C(F)=CC1CC.S", "barrier": 278, "reaction_energy": 103, "error": 3, "type": "loss of hydrogen sulfide"}, {"product": "C=C.CC1=C[C@H](S)[C@@H]1F", "barrier": 279, "reaction_energy": 122, "error": 3, "type": "loss of ethylene"}, {"product": "CCC(C=S)/C(C)=C/F", "barrier": 320, "reaction_energy": -5, "error": 9}]}